Isomers by computed energy, kcal/mol (gas phase, no zero-point energy; best shapes found; from a machine-learned potential, ±0.6 kcal/mol)

| isomer | energy |
|---|---|
| OCC/C=C\C(F)(F)F | 0 |
| FC(F)(F)CC1CCO1 | 4 |
| OCCC(F)C=C(F)F | 13 |